Isomers by computed energy, kJ/mol (gas phase, electronic energies; best shapes found)

CCC1=NC(=O)C(C)CC1  0
CCC1CC=CC(OC)=N1  78 ± 3
CCC1=NC(OC)=CCC1  101 ± 3
CC[C@H]1N=C(OC)[C@H]2C[C@@H]12  118 ± 3
C=C/C(=N\C(=C)CC)OC  159 ± 3
C=[O+][C-]1CCCC(CC)=N1  273 ± 9

C=C1C(=N)[C@H](C)C[C@@H]1C  0
C[C@H]1C[C@@H](C)[C@H]2N3C[C@]123  147 ± 3
C[C@H]1C[C@@H](C)C2=C1CN2  152 ± 3